Calculated relative energies of isomers, kcal/mol (electronic energies, gas phase; best shapes found; from a machine-learned potential, ±0.6 kcal/mol)

| isomer | energy |
|---|---|
| NP1C[C@@H](S)O[C@]1(F)Br | 0.0 |
| CP(N)C(F)(Br)SC=O | 4.4 |
| CP(N)C(F)(Br)OC=S | 11.1 |